Computed reactions, easiest found (electronic energies, gas phase; reactants and products apart; closed-shell steps only)

Reactions of C=COC(C#N)(CC)N(C)S
- CCC(=C=NCC=O)N(C)S: barrier 40.8 ± 0.8 kcal/mol, energy change +15.0 ± 0.8 kcal/mol  ([3,3] sigmatropic shift)
- C=COC1(CC)[C]NSN1C: barrier 44.9 ± 0.8 kcal/mol, energy change +35.4 ± 0.8 kcal/mol
- C=COC(C#N)(CC)[NH+](C)[S-]: barrier 45.1 ± 0.8 kcal/mol, energy change +13.4 ± 0.8 kcal/mol  ([1,2] hydrogen shift)
- C=COC(=C=N)CC.CN=S: barrier 63.6 ± 0.8 kcal/mol, energy change +58.8 ± 2.1 kcal/mol
Reactions of CC1=C(O)CC(S)=C1Br
- CC1=C(Br)C(S)C=C1O: barrier 37.0 ± 0.6 kcal/mol, energy change +1.6 ± 0.6 kcal/mol  ([1,5] hydrogen shift)
- CC1C(=O)CC(S)=C1Br: barrier 65.7 ± 0.7 kcal/mol, energy change -9.2 ± 0.6 kcal/mol
- CC1=C(Br)C(S)CC1=O: barrier 80.7 ± 0.6 kcal/mol, energy change -12.9 ± 0.6 kcal/mol  ([1,5] hydrogen shift)
Reactions of C/N=C(\C(N)NC)N(C)C
- C/N=C/C(=N\C)N(C)C.N: barrier 60.6 ± 0.7 kcal/mol, energy change +10.1 ± 0.7 kcal/mol  (loss of ammonia)
- C/N=C(\C=N)N(C)C.CN: barrier 90.5 ± 0.7 kcal/mol, energy change +15.5 ± 0.7 kcal/mol  (loss of methylamine)
Reactions of O=C=NS[C@H]1ON[C@@H]1Br
- Br.O=C=NSC1C=NO1: barrier 34.8 ± 0.6 kcal/mol, energy change +11.6 ± 0.7 kcal/mol  (loss of hydrogen bromide)
- N#CO.S=C1ONC1Br: barrier 53.7 ± 0.6 kcal/mol, energy change +19.2 ± 0.6 kcal/mol
- N=C=O.S=C1ONC1Br: barrier 66.2 ± 0.6 kcal/mol, energy change -5.4 ± 0.6 kcal/mol  (loss of isocyanic acid)
Reactions of CC/C=C(/N)S.CCC(=C=O)N1NS1
- CC/C=C(\S)N/C(O)=C(\CC)N1NS1: barrier 24.0 ± 1.0 kcal/mol, energy change -22.5 ± 1.0 kcal/mol  (addition)
Reactions of C=C(CC(C)=O)C(C)C
- CC(C)=C1CC(C)(O)C1: barrier 63.0 ± 0.4 kcal/mol, energy change +13.3 ± 0.4 kcal/mol
- C=C(C)C(C)C.C=C=O: barrier 64.8 ± 0.4 kcal/mol, energy change +27.4 ± 0.4 kcal/mol  (loss of ketene)
- C#CC(C)C.C=C(C)O: barrier 71.2 ± 0.4 kcal/mol, energy change +45.9 ± 0.4 kcal/mol
- CC1C=C(C(C)C)CO1: barrier 72.7 ± 2.0 kcal/mol, energy change +4.6 ± 0.4 kcal/mol
- CC(C)=C1COC(C)C1: barrier 78.5 ± 2.0 kcal/mol, energy change +3.2 ± 0.4 kcal/mol
- CC(=O)C[C@]1(C)C[C@H]1C: barrier 83.3 ± 2.0 kcal/mol, energy change +5.9 ± 0.4 kcal/mol
Reactions of C=C1O[C@H](OC)/C(=N/C)[C@@H]1O
- C=C1OC=C(NC)C1O.C=O: barrier 51.6 ± 0.8 kcal/mol, energy change +16.8 ± 0.8 kcal/mol  (loss of formaldehyde)
- C/N=C1/[C@@H](OC)O[C@@]2(C)O[C@@H]12: barrier 56.6 ± 0.8 kcal/mol, energy change +6.3 ± 0.8 kcal/mol
- C=N[C@]12[C@@H](OC)O[C@@]1(C)[C@H]2O: barrier 59.1 ± 0.8 kcal/mol, energy change +27.6 ± 0.8 kcal/mol
- C=NC1=CC(=C)OC1OC.O: barrier 66.4 ± 0.8 kcal/mol, energy change +5.3 ± 0.8 kcal/mol  (loss of water)
- C#C[C@@H](O)/C(=N\C)[C@H](O)OC: barrier 88.5 ± 0.8 kcal/mol, energy change +29.7 ± 0.8 kcal/mol
Reactions of C#CC(=C)Br.FC1=NCNC1
- FC12C=C=C(Br)CN1CNC2: barrier 27.9 ± 0.8 kcal/mol, energy change -8.2 ± 0.8 kcal/mol  ([4+2] cycloaddition)
- C=C(Br)C(=C)[NH+]1[CH-]C(F)=NC1: barrier 29.5 ± 0.8 kcal/mol, energy change +3.8 ± 0.8 kcal/mol  (addition)
- C#C[C@](C)(Br)[C@@]1(F)CNC=N1: barrier 35.8 ± 0.8 kcal/mol, energy change -33.8 ± 0.8 kcal/mol  (addition)
- C#CC(Br)CN1CNC=C1F: barrier 47.1 ± 0.8 kcal/mol, energy change -4.0 ± 0.8 kcal/mol  (addition)
Reactions of CCN(C)C(=O)C(C)O
- CCN(C)[C@]1(O)O[C@H]1C: barrier 46.8 ± 0.6 kcal/mol, energy change +33.7 ± 0.6 kcal/mol
- C/N=C(\O)C(C)O.C=C: barrier 70.5 ± 0.6 kcal/mol, energy change +35.4 ± 0.6 kcal/mol  (loss of ethylene)
- C=C.CNC(=O)C(C)O: barrier 87.7 ± 0.6 kcal/mol, energy change +20.8 ± 0.6 kcal/mol  (loss of ethylene)
Reactions of CC/C(Cl)=N/C.NN1CC1=O
- C/C=C(\Cl)N(C)C1(O)CN1N: barrier 20.9 ± 0.8 kcal/mol, energy change -10.3 ± 0.8 kcal/mol  (addition)
- C=N[C@](Cl)(CC)[C@]1(O)CN1N: barrier 38.0 ± 0.8 kcal/mol, energy change -16.3 ± 0.8 kcal/mol  (addition)
- CCC(Cl)(NC)OC1=CN1N: barrier 48.7 ± 0.8 kcal/mol, energy change +30.9 ± 0.8 kcal/mol  (addition)
Reactions of CB/C(=C/N)NO
- CBC(=N)C=N.O: barrier 21.8 ± 0.5 kcal/mol, energy change -11.4 ± 0.5 kcal/mol  (loss of water)
Reactions of C[C@H](N)[C@](C)([SiH3])N=O
- C/C([SiH3])=N\O.CC=N: barrier 32.7 ± 0.6 kcal/mol, energy change +3.7 ± 0.6 kcal/mol
- C.CC([SiH3])(C=N)N=O: barrier 86.3 ± 2.1 kcal/mol, energy change +16.9 ± 0.6 kcal/mol  (loss of methane)